[R]COCOC (loss of formaldehyde): calculated barriers against R (electronic energies, gas phase; products apart; closed-shell steps only; lowest routes found; ±0.5 kcal/mol)

R = 4-fluorophenyl: COCOCc1ccc(F)cc1 → C=O.COCc1ccc(F)cc1

barrier, reaction energy (kcal/mol)
- propargyl  78  +14
- trimethylsilyl  79  +17
- silyl  80  +17
- phenyl  81  +17
- 4-fluorophenyl  81  +17
- 2-furyl  82  +16
- methoxycarbonyl  82  +17
- 4-cyanophenyl  82  +17
- methylsulfonyl  87  +17